Isomers by computed energy, kJ/mol (gas phase, electronic energies; best shapes found; ±2 kJ/mol)

CSC(C)C(=N)CO < CS/C(C)=C(/N)CO < CS[C@@H](C)[C@@]1(N)CO1
0, 14, 55